Lowest calculated barriers found (electronic energies, gas phase; products apart, ions in contact; closed-shell steps only)

reaction, barrier, reaction energy (kJ/mol)
CC(=O)C/C(Cc1ccc(C)cc1)=N/O -> CC(=O)CC1=NO[C@H]2C=C(C)C=C[C@@H]2C1 | 346 ± 5 | 107 ± 4
O/N=C/CCCl -> C=C/C=N/O.Cl | 255 ± 2 | 63 ± 2
O/N=C/CCCl -> N#CCCCl.O | 257 ± 2 | -130 ± 2
O/N=C/CCCl -> ON/C=C/CCl | 283 ± 2 | 53 ± 2
O/N=C/CCCl -> O=NCCCCl | 321 ± 2 | 65 ± 2
C/C(=N\O)P(C)C -> C/C(=[NH+]\[O-])P(C)C | 240 ± 2 | 32 ± 2
C/C(=N\O)P(C)C -> CC#[N+]P(C)C.[OH-] | 240 ± 2 | 154 ± 2
C/C(=N\O)P(C)C -> C.CP(C)#CN=O | 311 ± 2 | 96 ± 2
C/C(=N\O)P(C)C -> CO.CP(C)C#N | 362 ± 9 | -66 ± 2
COc1ccc(/C(CCCO)=N\O)cc1 -> C=O.CC/C(=N/O)c1ccc(OC)cc1 | 399 ± 4 | 78 ± 4
CCC/C(CC(=O)O)=N/O -> C=C(CCC)NO.O=C=O | 199 ± 3 | 39 ± 3
CCC/C(CC(=O)O)=N/O -> CCC/C(CC(=O)O)=[NH+]/[O-] | 233 ± 3 | 43 ± 3
CCC/C(CC(=O)O)=N/O -> CCC/C(C)=N/O.O=C=O | 309 ± 3 | -27 ± 3
CCC/C(CC(=O)O)=N/O -> C=C(CCC)N=O.O=CO | 327 ± 3 | 181 ± 3
CCC/C(CC(=O)O)=N/O -> CCCC(CC(=O)O)N=O | 350 ± 3 | 72 ± 3
C/C(=N/O)S(C)(=O)=O -> C=S(=O)(O)/C(C)=N\O | 260 ± 2 | 186 ± 2
C/C(=N/O)S(C)(=O)=O -> C.CC(N=O)=S(=O)=O | 318 ± 2 | 239 ± 2
COc1ccc(C/C(=N\O)C(C)=O)cc1 -> COC1=CC[C@]2(C=C1)C[C@@]2(N=O)C(C)=O | 233 ± 4 | 218 ± 4
CC/C(CC1CO1)=N\O -> CCC(/C=C/CO)=N\O | 252 ± 3 | -54 ± 3
CC/C(CC1CO1)=N\O -> CC/C(CCC=O)=N\O | 256 ± 9 | -93 ± 3
CC/C(CC1CO1)=N\O -> CC/C(CC(C)=O)=N\O | 264 ± 9 | -118 ± 3